Calculated reactions (gas phase, no zero-point energy; reactants and products apart; closed-shell steps only; from a machine-learned potential)

reactant: CC(=[O:3])[OH:4].CO/[CH:1]=[CH:2]/CCl
product: CO[CH:1]([CH2:2]CCl)[O:3]C(C)=[O:4]
bonds: broken O4–H5; formed C1–O3, C2–H5
barrier: 29.6 ± 0.7 kcal/mol
reaction energy: -17.6 ± 0.7 kcal/mol

reactant: CC(=[O:3])[OH:4].CO/[CH:1]=[CH:2]/CCl
product: CO[CH2:1][CH:2](CCl)[O:3]C(C)=[O:4]
bonds: broken O4–H5; formed C1–H5, C2–O3
barrier: 48.0 ± 0.7 kcal/mol
reaction energy: -11.2 ± 0.7 kcal/mol

reactant: CO/[CH:1]=C/[CH2:2]Cl.C[C:3](O)=[O:4]
product: CO[CH:1](/C=[CH:2]\Cl)[C:3](C)(O)[OH:4]
bonds: broken C2–H5; formed C1–C3, H5–O4
barrier: 50.8 ± 0.7 kcal/mol
reaction energy: +5.6 ± 0.7 kcal/mol

reactant: CO/[CH:1]=[CH:2]/CCl.C[C:3](=O)[OH:4]
product: CO[C@H:1]([C@@H:2](CCl)[C:3](C)=O)[OH:4]
bonds: broken C3–O4; formed C1–O4, C2–C3
barrier: 53.1 ± 0.7 kcal/mol
reaction energy: -10.4 ± 0.7 kcal/mol

reactant: C[C:2](=O)[OH:3].ClC/C=C/O[CH3:1]
product: C[C:2](=O)[CH2:1]O/C=C/CCl.[OH2:3]
bonds: broken C1–H4, C2–O3; formed C1–C2, H4–O3
barrier: 82.1 ± 0.7 kcal/mol
reaction energy: +10.1 ± 0.7 kcal/mol

reactant: C(#[N:1])[N:2]1CCO[C:3]12C[CH2:4]2
product: C(=[NH:1])=[N:2]CCO[C:3]1=[CH:4]C1
bonds: broken N2–C3, C4–H5; formed N1–H5
barrier: 64.3 ± 0.7 kcal/mol
reaction energy: +40.4 ± 0.6 kcal/mol

reactant: C(#[N:1])[N:2]1C2(CC2)O[CH2:4][CH2:3]1
product: C(=[NH:1])=[N:2]C1(O[CH:4]=[CH2:3])CC1
bonds: broken N2–C3, C4–H5; formed N1–H5
barrier: 72.9 ± 0.7 kcal/mol
reaction energy: +10.8 ± 0.6 kcal/mol

reactant: N#CN1CCO[C:1]12[CH2:2][CH2:3]2
product: N#CN1CCO/[C:1]1=[CH:3]\[CH3:2]
bonds: broken C1–C2, C3–H4; formed C2–H4
barrier: 90.2 ± 0.6 kcal/mol
reaction energy: -14.5 ± 0.6 kcal/mol

reactant: N#CN1CC[O:1][C:2]12C[CH2:3]2
product: N#CN(CC[OH:1])[C:2]1=[CH:3]C1
bonds: broken O1–C2, C3–H4; formed O1–H4
barrier: 95.3 ± 0.6 kcal/mol
reaction energy: +33.8 ± 0.6 kcal/mol

reactant: C/N=[C:1]1/C=C[O:2]1
product: CN=[C:1]=CC=[O:2]
bonds: broken C1–O2
barrier: 7.3 ± 0.5 kcal/mol
reaction energy: -17.1 ± 0.4 kcal/mol

reactant: C/N=[C:1]1/[CH:2]=[CH:3][O:4]1
product: CN=[C:1]=[O:4].[CH:2]#[CH:3]
bonds: broken C1–C2, C3–O4
barrier: 60.2 ± 0.4 kcal/mol
reaction energy: -0.5 ± 0.4 kcal/mol

reactant: C(=[O:3])[OH:4].OCC/[CH:1]=[CH:2]/CCl
product: OCC[CH:1]([CH2:2]CCl)[O:3]C=[O:4]
bonds: broken O4–H5; formed C1–O3, C2–H5
barrier: 31.5 ± 0.7 kcal/mol
reaction energy: -16.8 ± 0.7 kcal/mol

reactant: C(=[O:3])[OH:4].OCC/[CH:1]=[CH:2]/CCl
product: OCC[CH2:1][CH:2](CCl)[O:3]C=[O:4]
bonds: broken O4–H5; formed C1–H5, C2–O3
barrier: 37.6 ± 0.7 kcal/mol
reaction energy: -15.3 ± 0.7 kcal/mol

reactant: OC[CH2:2]/C=[CH:1]/CCl.O[CH:4]=[O:3]
product: OC/[CH:2]=C\[CH:1](CCl)[CH:4](O)[OH:3]
bonds: broken C2–H5; formed C1–C4, H5–O3
barrier: 42.6 ± 0.7 kcal/mol
reaction energy: -2.3 ± 0.7 kcal/mol

reactant: OCC/[CH:1]=C/[CH2:2]Cl.O[CH:4]=[O:3]
product: OCC[CH:1](/C=[CH:2]/Cl)[CH:4](O)[OH:3]
bonds: broken C2–H5; formed C1–C4, H5–O3
barrier: 44.8 ± 0.7 kcal/mol
reaction energy: +0.3 ± 0.7 kcal/mol

reactant: OCC/[CH:1]=C/[CH2:2]Cl.O[CH:4]=[O:3]
product: OCC[CH:1](/C=[CH:2]/Cl)[O:3][CH2:4]O
bonds: broken C2–H5; formed C1–O3, H5–C4
barrier: 54.7 ± 0.7 kcal/mol
reaction energy: +9.6 ± 0.7 kcal/mol

reactant: C=C[CH:3]=[CH2:4].NC(/C=[CH:1]/CCl)=[O:2]
product: C=C[C@H:3]1[C@@H:1](CCl)C=C(N)[O:2][CH2:4]1
bonds: formed C1–C3, O2–C4
barrier: 33.4 ± 0.8 kcal/mol
reaction energy: -11.3 ± 0.8 kcal/mol

reactant: C=C[CH:4]=[CH2:3].NC(=O)/[CH:1]=C/[CH2:2]Cl
product: C=C[CH2:4][CH2:3][CH:1](/C=[CH:2]\Cl)C(N)=O
bonds: broken C2–H5; formed C1–C3, H5–C4
barrier: 34.3 ± 0.8 kcal/mol
reaction energy: -20.5 ± 0.8 kcal/mol

reactant: C=C[CH:4]=[CH2:3].NC(=O)/[CH:1]=C/[CH2:2]Cl
product: C=C[C@H:4]([C@H:1](/C=[CH:2]\Cl)C(N)=O)[CH3:3]
bonds: broken C2–H5; formed C1–C4, H5–C3
barrier: 37.0 ± 0.8 kcal/mol
reaction energy: -20.8 ± 0.8 kcal/mol

reactant: C=[CH:3]C=[CH2:4].NC(=O)/[CH:1]=[CH:2]/CCl
product: C=[C:3]=C[CH2:4][CH:1](C(N)=O)[CH2:2]CCl
bonds: broken C3–H5; formed C1–C4, C2–H5
barrier: 43.6 ± 0.8 kcal/mol
reaction energy: -11.2 ± 0.8 kcal/mol

reactant: C=C[CH:3]=[CH2:4].ClC/C=C/C([NH2:1])=[O:2]
product: C=C[CH2:3][CH2:4][O:2]C(/C=C/CCl)=[NH:1]
bonds: broken N1–H5; formed O2–C4, H5–C3
barrier: 55.4 ± 0.8 kcal/mol
reaction energy: 0.0 ± 0.8 kcal/mol

reactant: C=C[CH:3]=[CH2:4].NC(/C=[CH:1]/CCl)=[O:2]
product: C=C[C@@H:3]1[C@@H:1](CCl)C=C(N)[O:2][CH2:4]1
bonds: formed C1–C3, O2–C4
barrier: 61.6 ± 0.8 kcal/mol
reaction energy: -10.0 ± 0.8 kcal/mol

reactant: CC1=[C:1](F)[CH:2]1C
product: C/C([C:1]F)=[CH:2]/C
bonds: broken C1–C2
barrier: 32.2 ± 0.4 kcal/mol
reaction energy: +14.7 ± 0.4 kcal/mol

reactant: CC1=[C:1](F)[CH:2]1C
product: CC1=[C:2](C)[CH:1]1F
bonds: broken C2–H3; formed C1–H3
barrier: 82.9 ± 0.6 kcal/mol
reaction energy: -15.3 ± 0.4 kcal/mol

reactant: FC1=C([CH3:1])[CH:2]1[CH3:3]
product: FC1=[CH:2]C1=[CH2:1].[CH4:3]
bonds: broken C1–H4, C2–C3; formed C3–H4
barrier: 89.9 ± 0.4 kcal/mol
reaction energy: +27.6 ± 0.4 kcal/mol

reactant: COC1=C(P)[CH:1](O)[CH2:2]1
product: COC(/C(P)=[CH:1]/O)=[CH2:2]
bonds: broken C1–C2
barrier: 31.4 ± 0.6 kcal/mol
reaction energy: -8.9 ± 0.6 kcal/mol

reactant: COC1=[C:1](P)[CH:2]([OH:3])C1
product: CO/C(C[CH:2]=[O:3])=[CH:1]\P
bonds: broken C1–C2, O3–H4; formed C1–H4
barrier: 69.4 ± 0.6 kcal/mol
reaction energy: -6.4 ± 0.6 kcal/mol

reactant: OC1CC([O:2][CH3:1])=[C:3]1P
product: O[C@H]1CC(=[O:2])[C@@:3]1(P)[CH3:1]
bonds: broken C1–O2; formed C1–C3
barrier: 73.1 ± 0.6 kcal/mol
reaction energy: -20.6 ± 0.6 kcal/mol

reactant: COC1=C(P)[CH:1]([OH:2])[CH2:3]1
product: COC1=C(P)[CH:1]=[CH:3]1.[OH2:2]
bonds: broken C1–O2, C3–H4; formed O2–H4
barrier: 74.8 ± 0.6 kcal/mol
reaction energy: +48.0 ± 0.6 kcal/mol

reactant: COC1=[C:1]([PH2:2])[CH:3](O)C1
product: CO/C(C[CH:3]=[OH+])=[CH:1]\[PH-:2]
bonds: broken C1–C3, P2–H4; formed C1–H4
barrier: 79.9 ± 2.1 kcal/mol
reaction energy: +42.9 ± 2.1 kcal/mol

reactant: COC1=C(P)[CH:1]([OH:2])[CH2:3]1
product: CO/C(=C(\P)[CH:1]=[O:2])[CH3:3]
bonds: broken C1–C3, O2–H4; formed C3–H4
barrier: 82.3 ± 0.6 kcal/mol
reaction energy: -14.1 ± 0.6 kcal/mol

reactant: C[C@@](S)(C#CBr)[C@@H:1]([NH2:2])[Cl:3]
product: CC(S)(C#CBr)[CH:1]=[NH:2].[ClH:3]
bonds: broken C1–Cl3, N2–H4; formed Cl3–H4
barrier: 30.9 ± 0.7 kcal/mol
reaction energy: +18.6 ± 0.6 kcal/mol

reactant: C[C@@:1](S)(C#[C:2]Br)[C@H:3](Cl)[NH2:4]
product: C[C:1](S)=C=[CH:2]Br.Cl[CH:3]=[NH:4]
bonds: broken C1–C3, N4–H5; formed C2–H5
barrier: 52.0 ± 0.6 kcal/mol
reaction energy: +13.4 ± 0.6 kcal/mol

reactant: C[C@@:1](C#[C:3]Br)([C@@H](N)Cl)[SH:2]
product: C[C:1](=C=[C:3](Br)[SH:2])C(N)Cl
bonds: broken C1–S2; formed S2–C3
barrier: 56.9 ± 0.7 kcal/mol
reaction energy: -6.5 ± 0.6 kcal/mol

reactant: C[C@@]([C@@H](N)Cl)([SH:1])[C:2]#[C:3]Br
product: C[C@@]1([C@@H](N)Cl)[S:1]/[C:2]1=[CH:3]/Br
bonds: broken S1–H4; formed S1–C2, C3–H4
barrier: 64.2 ± 0.7 kcal/mol
reaction energy: -16.9 ± 0.6 kcal/mol

reactant: N[C@@H](Cl)[C@:2](C#CBr)([CH3:1])[SH:3]
product: NC(Cl)[C:2](C#CBr)=[CH2:1].[SH2:3]
bonds: broken C1–H4, C2–S3; formed S3–H4
barrier: 65.6 ± 2.1 kcal/mol
reaction energy: +20.4 ± 0.6 kcal/mol